Computed reactant, transition state and product (gas phase, no zero-point energy; ±0.6 kcal/mol)

C[C@@H](O)N1CN[C@]1(N)F → C=NC(C)O.N=C(N)F (retro-[2+2] cycloaddition)

Start (Å)
C 0.10 2.06 0.16
C 0.82 0.88 -0.47
O 2.22 0.96 -0.28
N 0.37 -0.37 0.10
C 0.83 -1.63 -0.51
N -0.56 -2.12 -0.51
C -1.01 -0.82 -0.07
N -1.90 -0.78 1.04
F -1.66 -0.17 -1.11
H -0.97 2.01 -0.05
H 0.26 2.05 1.24
H 0.50 2.98 -0.25
H 0.70 0.89 -1.56
H 2.37 0.92 0.67
H 1.52 -2.19 0.11
H 1.22 -1.51 -1.52
H -0.77 -2.84 0.18
H -1.37 -0.69 1.89
H -2.55 -0.02 0.95

Saddle point (Å), 50.5 kcal/mol above the start
C 0.74 2.31 0.35
C 1.18 1.01 -0.31
O 2.64 0.94 -0.29
N 0.56 -0.09 0.31
C 0.66 -1.25 -0.47
N -0.64 -2.02 -0.19
C -1.68 -1.24 -0.23
N -2.71 -1.22 0.59
F -1.82 -0.47 -1.27
H -0.33 2.46 0.21
H 0.94 2.25 1.42
H 1.29 3.15 -0.07
H 0.98 1.07 -1.40
H 2.82 0.56 0.58
H 1.42 -2.01 -0.22
H 0.71 -1.09 -1.56
H -0.60 -2.60 0.63
H -2.58 -1.55 1.53
H -3.47 -0.59 0.40

Product (Å), 2.9 kcal/mol from the start
C 0.82 1.96 0.32
C 1.81 1.10 -0.43
O 3.08 1.71 -0.50
N 1.96 -0.17 0.26
C 1.46 -1.19 -0.31
N -1.49 -2.33 -0.08
C -2.22 -1.31 -0.16
N -3.43 -0.99 0.39
F -1.83 -0.32 -0.97
H -0.18 1.51 0.29
H 1.12 2.05 1.37
H 0.77 2.95 -0.12
H 1.49 0.96 -1.46
H 3.50 1.55 0.35
H 1.53 -2.16 0.18
H 0.96 -1.15 -1.27
H -1.88 -3.01 0.55
H -3.70 -1.51 1.20
H -3.67 -0.02 0.39

Changing bonds at start, saddle and product (Å; atoms numbered as listed): N4–C7 1.46, 2.58, 4.35; C5–N6 1.48, 1.54, 3.17


C=CN(CO)/C(S)=C(\F)Cl → C/C=[N+](CO)\C([S-])=C(/F)Cl ([1,5] hydrogen shift)

Start (Å)
C 1.19 1.55 1.28
C 0.61 1.35 0.09
N -0.16 0.26 -0.28
C -0.46 0.07 -1.68
O 0.66 -0.23 -2.48
C -0.55 -0.70 0.66
S -1.67 -0.24 1.96
C -0.18 -1.98 0.54
F 0.60 -2.39 -0.47
Cl -0.71 -3.25 1.53
H 1.74 2.46 1.46
H 1.15 0.81 2.07
H 0.70 2.09 -0.70
H -0.85 1.00 -2.09
H -1.23 -0.70 -1.74
H 1.02 -1.06 -2.17
H -1.26 1.04 1.97

Saddle point (Å), 20.0 kcal/mol above the start
C 0.77 1.61 1.45
C 0.51 1.34 0.10
N -0.02 0.19 -0.29
C -0.35 0.01 -1.71
O 0.77 -0.29 -2.49
C -0.55 -0.73 0.69
S -1.57 -0.08 1.93
C -0.26 -2.03 0.51
F 0.48 -2.44 -0.54
Cl -0.81 -3.30 1.47
H 1.10 2.61 1.69
H 1.24 0.82 2.03
H 0.54 2.12 -0.66
H -0.74 0.95 -2.09
H -1.12 -0.76 -1.76
H 1.07 -1.17 -2.24
H -0.44 1.22 1.88

Product (Å), 10.2 kcal/mol from the start
C 0.92 1.49 1.46
C 0.47 1.21 0.08
N -0.24 0.20 -0.25
C -0.63 0.02 -1.68
O 0.48 -0.07 -2.50
C -0.75 -0.77 0.73
S -1.99 -0.22 1.74
C -0.14 -1.97 0.59
F 0.81 -2.15 -0.38
Cl -0.48 -3.36 1.48
H 1.87 2.01 1.45
H 0.98 0.57 2.04
H 0.71 1.90 -0.72
H -1.20 0.89 -1.98
H -1.26 -0.87 -1.69
H 0.91 -0.92 -2.33
H 0.16 2.12 1.93

Bond lengths, start to saddle to product (Å; atoms in order): S7–H17 1.34, 1.72, 3.18; C1–H17 2.60, 1.34, 1.09


CCC[Si](C)(C)Cl → C=[Si](C)CCC.Cl (loss of hydrogen chloride)

Start (Å)
C 0.28 -0.47 -0.59
Si -1.08 0.61 0.09
C -0.95 0.78 1.94
C -2.75 -0.01 -0.41
Cl -0.84 2.50 -0.72
C 1.70 0.03 -0.30
C 2.76 -0.92 -0.85
H 0.14 -0.57 -1.67
H 0.15 -1.47 -0.16
H 0.01 1.18 2.24
H -1.73 1.44 2.32
H -1.08 -0.20 2.42
H -2.91 -1.02 -0.04
H -3.54 0.63 -0.01
H -2.85 -0.03 -1.50
H 1.84 0.14 0.77
H 1.83 1.02 -0.74
H 2.65 -1.05 -1.93
H 3.77 -0.55 -0.66
H 2.68 -1.90 -0.39

Saddle point (Å), 79.1 kcal/mol above the start
C 0.17 -0.76 -0.52
Si -1.14 0.11 0.47
C -0.76 0.96 1.92
C -2.83 0.16 -0.27
Cl -0.34 2.89 -0.44
C 1.60 -0.40 -0.12
C 2.62 -1.19 -0.93
H -0.01 -0.52 -1.57
H 0.00 -1.84 -0.42
H -0.51 2.07 0.78
H -1.55 1.40 2.53
H 0.20 0.88 2.40
H -3.30 -0.82 -0.21
H -3.45 0.88 0.26
H -2.77 0.44 -1.32
H 1.75 -0.59 0.94
H 1.75 0.67 -0.27
H 2.50 -1.01 -2.00
H 3.64 -0.90 -0.66
H 2.51 -2.26 -0.76

Product (Å), 74.5 kcal/mol from the start
C 0.12 -0.82 -0.49
Si -1.17 0.11 0.47
C -0.76 1.17 1.75
C -2.91 -0.10 -0.13
Cl 0.17 3.64 -0.47
C 1.56 -0.53 -0.05
C 2.58 -1.31 -0.87
H -0.01 -0.59 -1.55
H -0.09 -1.90 -0.40
H -0.25 2.70 0.32
H -1.52 1.71 2.30
H 0.25 1.27 2.12
H -3.20 -1.15 -0.14
H -3.60 0.46 0.50
H -3.00 0.27 -1.16
H 1.68 -0.77 1.01
H 1.75 0.54 -0.15
H 2.50 -1.06 -1.93
H 3.59 -1.10 -0.55
H 2.41 -2.39 -0.77

Changing bonds at start, saddle and product (Å; atoms numbered as listed): Si2–Cl5 2.07, 3.03, 3.90; C3–H10 1.09, 1.60, 2.15; Cl5–H10 3.35, 1.49, 1.30